Easiest reactions found, calculated (gas phase, electronic energies; products apart; closed-shell steps only; machine-learned potential)

Start: O=C1C=C[C@@H]2C[C@]12O
- O=C1CC=CC=C1O: barrier 1.39 ± 0.02 eV   ΔE -0.96 ± 0.01 eV
- C=C(O)/C=C\C=C=O: barrier 2.12 ± 0.09 eV   ΔE +0.32 ± 0.01 eV
- O=C1CC=CCC1=O: barrier 2.46 ± 0.02 eV   ΔE -0.54 ± 0.01 eV
- CC1C=CC(=O)C1=O: barrier 3.34 ± 0.01 eV   ΔE -0.67 ± 0.01 eV

* * *

Start: C=CC(C)(NOC)C(=O)O
- C/C=C(\C)NOC.O=C=O: barrier 1.96 ± 0.03 eV   ΔE -0.43 ± 0.03 eV  (loss of carbon dioxide)
- C=CC(C)NOC.O=C=O: barrier 3.36 ± 0.03 eV   ΔE -0.28 ± 0.03 eV  (loss of carbon dioxide)
- CONC1(C)CCOC1=O: barrier 3.50 ± 0.03 eV   ΔE -0.46 ± 0.03 eV
- C=CC(C)(NCO)C(=O)O: barrier 3.69 ± 0.09 eV   ΔE -1.66 ± 0.03 eV

* * *

Start: C=C=C(O)N=C=C(ON)SC
- CSC(C#N)(CC#CO)ON: barrier 1.02 ± 0.03 eV   ΔE -1.00 ± 0.03 eV  ([3,3] sigmatropic shift)
- C#C/C(O)=N\C=C(\ON)SC: barrier 1.30 ± 0.03 eV   ΔE -0.98 ± 0.03 eV  ([1,5] hydrogen shift)
- C=C(N)C(O)=[N+]=C=C([O-])SC: barrier 1.62 ± 0.03 eV   ΔE -2.88 ± 0.03 eV  ([1,6] shift of a group)
- C=C=C=O.CSC(=C=N)ON: barrier 2.13 ± 0.03 eV   ΔE +0.70 ± 0.03 eV